Calculated reaction energies (gas phase, electronic energies; products apart; closed-shell steps only; ±0.8 kcal/mol)

**O=C(O)C/C=C/C=N/C1CC1**

| product | reaction energy (kcal/mol) |
|---|---|
| O=C(O)CC=C=CNC1CC1 | 22.9 |
| OC(O)=C/C=C/C=N/C1CC1 | 19.0 |
| O=C1CCC(/C=N/C2CC2)O1 | -3.9 |
| C/C=C/C=N/C1CC1.O=C=O | -6.2 |
| O[C@@H]1C=C[C@H](/C=N/C2CC2)O1 | 22.3 |
| O[C@@H]1C=C[C@@H](/C=N/C2CC2)O1 | 22.7 |